Loss of formaldehyde: 23 computed examples (gas phase, no zero-point energy; products apart; closed-shell steps only)

(barrier, reaction energy; kJ/mol)
CO[SiH2]OC1(C)CC1 | C=O.CC1(O[SiH3])CC1 | 339 ± 2 | 224 ± 2
C#CCC(O)/C=C/CCO | C#CCC(O)CC=C.C=O | 203 ± 2 | 83 ± 2
C=CC(C)(C=C)SCO | C=CC(C)(S)C=C.C=O | 230 ± 3 | 78 ± 3
COC(CN)OC(C)C | C=O.CC(C)OCCN | 353 ± 3 | 79 ± 3
OCC(O)/C=C/c1ccc(F)cc1 | C=O.O/C=C/Cc1ccc(F)cc1 | 212 ± 4 | 94 ± 4
OC/C=C/C(F)F | C=CC(F)F.C=O | 334 ± 9 | 83 ± 2
N=C(NCO)C1CC=NC1 | C=O.N=C(N)C1CC=NC1 | 96 ± 3 | 92 ± 3
CN(C)/C=C(\CO)C1CO1 | C=O.CN(C)/C=C/C1CO1 | 328 ± 3 | 67 ± 3
CC(=O)O/C=C\CO | C=COC(C)=O.C=O | 373 ± 1 | 80 ± 1
C=NCOCCl | C=NCCl.C=O | 183 ± 2 | 52 ± 2
COP/N=C/S | C=O.P=NCS | 226 ± 2 | 180 ± 2
CCS/C(F)=N\C(C)(Cl)CO | C=O.CCSC(F)/N=C(/C)Cl | 265 ± 3 | 98 ± 3
COC/C=C/C(O)CN | C=CCC(O)CN.C=O | 209 ± 3 | 30 ± 3
CP(F)C(CO)OCO | C=O.CP(F)C(O)CO | 206 ± 3 | 66 ± 3
C=C1CCC1(CC)OC | C=O.CCC1=C(C)CC1 | 204 ± 2 | 43 ± 2
CC(=O)O/C=C\C(O)CO | C=O.CC(=O)OC/C=C\O | 210 ± 2 | 57 ± 2
CCC(C)(C=O)OCF | C/C=C(\C)OCF.C=O | 342 ± 3 | 127 ± 3
COC(=C=C(C)N)N=N | C=O.CC(N)=C=C=NN | 246 ± 3 | 56 ± 3
COC(=O)C(O)/C=C/C(F)F | C=O.O[C]C(O)/C=C/C(F)F | 451 ± 3 | 356 ± 3
O=C(Br)N1CCOC1 | BrC1=NCCO1.C=O | 349 ± 2 | 148 ± 2
C=C(CO)C(O)F | C=CC(O)F.C=O | 396 ± 2 | 91 ± 2
C=C/C(CO)=C(\C)CO | C=C/C=C(\C)CO.C=O | 367 ± 2 | 74 ± 2
N#Cc1ccc(/C=C/C(O)CCO)cc1 | C=O.CC(O)/C=C/c1ccc(C#N)cc1 | 406 ± 4 | 84 ± 4